Isomers, calculated energies in kcal/mol (electronic energies, gas phase; best shapes found)

isomer,energy
CC(C)N1CCCC1(C)C=O,0.0
CCCN(C(C)=C=O)C(C)C,20.5 ± 0.8
CC1=[N+](C(C)C)C[C@@H](C)[C@H]1[O-],33.5 ± 0.8

isomer,energy
C[C@@H]1CC[C@@H](CN)N1,0.0
CC[C@@H]1CN[C@@H](C)N1,1.9 ± 0.6
C/C=N/C(CC)CN,8.6 ± 0.6
C=CNC(CC)CN,13.6 ± 0.6

isomer,energy
COCCC1CCC=C1S,0.0
C=C=C(COC)C(S)CC,28.4 ± 0.7
CCC=C=C(S)CCOC,28.9 ± 0.7
CCC(S)C#CCCOC,29.4 ± 0.7

isomer,energy
O=NSNC(=O)S,0.0
O=NS/N=C(/O)S,11.8 ± 0.5
O=NC(O)(S)N=S,45.4 ± 2.1

isomer,energy
CC1CCP1/C=C\C=O,0.0
CCC(C)/P=C/C=C=O,2.8 ± 0.6
C/C=C/C/P=C\CC=O,7.8 ± 0.6
CC1CC/P=C/C=C\O1,35.6 ± 0.6

isomer,energy
COCCC(=O)N=N,0.0
COCCC1=NNO1,37.5 ± 0.6
COCCC1=[NH+][N-]O1,55.5 ± 0.8
COCCC#[N+]N[O-],80.6 ± 2.1

isomer,energy
CC1=[NH+]C[N-]/C1=C/O,0.0
CC12NCN1/C2=C/O,18.9 ± 2.1
CC12[NH2+]CN1/C2=C/[O-],46.1 ± 2.1

isomer,energy
C=CC[C@H]1CC[C@@H](S)CC1,0.0
C[C@@H]1C[C@H]2CC[C@@H](S)C[C@@H]21,9.9 ± 0.7
C=CCC(CC)CCC=S,21.2 ± 0.7

isomer,energy
C=C=C(C)C(C)C=C=S,0.0
C#CSC(=C)/C(C)=C/C,2.3 ± 0.6
C#CSC1=C(C)C(C)C1,7.8 ± 0.6

isomer,energy
CC(=O)/C(F)=C(\C)O,0.0
C=C(O)C(=O)C(C)F,3.4 ± 0.6
C[C@@H]1CC(=O)[C@]1(O)F,5.7 ± 0.6
C=C(O)C(F)C(C)=O,8.1 ± 0.6
C=CC(O)(F)C(=C)O,13.9 ± 0.6
CC(=O)[C@@]1(F)O[C@@H]1C,14.8 ± 0.6
C=C(O)[C@@]1(F)O[C@@H]1C,23.4 ± 0.6
C=C(O)[C-](F)/[O+]=C\C,71.3 ± 0.6